Easiest reactions found, calculated (electronic energies, gas phase; products apart; from a machine-learned potential, ±0.6 kcal/mol)

Reactant: C/C=C/C(=C=C(C)N)CC
Product: CCC1=CC(C)/C1=C(\C)N
Barrier: 37 kcal/mol
Reaction energy: -6 kcal/mol

Reactant: C/C=C/C(=C=C(C)N)CC
Product: C/C=C/C(=C/C(C)=N)CC
Barrier: 54 kcal/mol
Reaction energy: -18 kcal/mol

Reactant: C/C=C/C(=C=C(C)N)CC
Product: C=C.CCC=C=C=C(C)N
Barrier: 71 kcal/mol
Reaction energy: 35 kcal/mol

Reactant: C/C=C/C(=C=C(C)N)CC
Product: C=CC.CCC#CC(C)=N
Barrier: 72 kcal/mol
Reaction energy: 22 kcal/mol

Reactant: C=C1OCC(=C=O)S1
Product: C=C1SC1=O.C=C=O
Barrier: 37 kcal/mol
Reaction energy: 23 kcal/mol

Reactant: C=C1OCC(=C=O)S1
Product: C=C1OC=CC(=O)S1
Barrier: 61 kcal/mol
Reaction energy: -18 kcal/mol

Reactant: C=C1OCC(=C=O)S1
Product: CC(=S)OC=C=C=O
Barrier: 77 kcal/mol
Reaction energy: 10 kcal/mol

Reactant: CNC(F)(CBr)NN
Product: C/N=C(\CBr)NN.F
Barrier: 26 kcal/mol
Reaction energy: 9 kcal/mol

Reactant: CNC(F)(CBr)NN
Product: CN/C(=C\Br)NN.F
Barrier: 27 kcal/mol
Reaction energy: 19 kcal/mol

Reactant: CNC(F)(CBr)NN
Product: CF.N=C(CBr)NN
Barrier: 84 kcal/mol
Reaction energy: 14 kcal/mol